Lowest calculated barriers found (gas phase, electronic energies; products apart; closed-shell steps only)

C=C(S)[C@@H](CCS)[C@H](C)O

| product | barrier (kcal/mol) | reaction energy (kcal/mol) |
|---|---|---|
| C[C@H](O)[C@@H]1CCS[C@@]1(C)S | 45.7 ± 2.1 | -17.5 ± 0.7 |
| C[C@H](O)[C@@H]1CCS[C@]1(C)S | 46.9 ± 2.1 | -17.1 ± 0.7 |
| CC(=S)[C@@H](CCS)[C@H](C)O | 55.4 ± 0.7 | -5.0 ± 0.7 |
| C[C@@H]1O[C@](C)(S)[C@H]1CCS | 61.4 ± 0.7 | 2.4 ± 0.7 |
| C[C@H](O)[C@@H]1CCSC[C@@H]1S | 62.2 ± 2.1 | -18.2 ± 0.7 |
| C=C(S)/C(=C/C)CCS.O | 68.7 ± 0.7 | 11.3 ± 0.7 |
| C=CC(CCS)C(=C)S.O | 69.4 ± 0.7 | 16.5 ± 0.7 |
| C=C=S.CC(O)CCCS | 76.5 ± 0.7 | 24.4 ± 0.7 |
| C=C(S)CCCS.CC=O | 89.6 ± 0.7 | 14.3 ± 0.7 |

---

COCC(Cl)=C=CCO

| product | barrier (kcal/mol) | reaction energy (kcal/mol) |
|---|---|---|
| C=C(Cl)/C=C/CO.C=O | 44.8 ± 0.6 | -7.1 ± 0.6 |
| C#CC(Cl)COC.C=O | 49.0 ± 0.7 | 22.3 ± 0.6 |
| COC=C=C=CCO.Cl | 65.2 ± 2.1 | 20.8 ± 0.6 |
| C=C=C(Cl)COC.C=O | 75.9 ± 0.6 | 20.1 ± 0.6 |
| COCC(Cl)C1=CCO1 | 81.4 ± 0.7 | -1.0 ± 0.6 |
| COCC1=C(Cl)CCO1 | 86.1 ± 0.6 | -24.8 ± 0.6 |

---

CC1CCC(=O)SC1=S

| product | barrier (kcal/mol) | reaction energy (kcal/mol) |
|---|---|---|
| CC(CC=C=O)C(=S)S | 57.2 ± 0.6 | 26.2 ± 0.6 |
| CC1=C(S)SC(=O)CC1 | 59.1 ± 0.6 | 3.3 ± 0.6 |
| CC1[C]SSC(=O)CC1 | 61.9 ± 0.6 | 40.9 ± 0.6 |
| CC(=C=S)CCC(=O)S | 68.3 ± 0.7 | 24.3 ± 0.6 |
| CC1CC=C(O)SC1=S | 69.5 ± 0.7 | 15.0 ± 0.6 |
| CC(=C=S)CCC(O)=S | 70.9 ± 0.8 | 25.9 ± 0.6 |